[R]CC#N with nitrone ([3+2] cycloaddition): computed barriers for 16 substituents R (gas phase, no zero-point energy; relative to separate molecules; lowest routes found; ±0.03 eV)

R = propargyl: C#CCCC#N.C=[N+](C)[O-] → C#CCCC1=NCN(C)O1

R,barrier / eV,reaction energy / eV
acetyl,0.58,-1.05
acetamido,0.48,-1.18
cyclobutyl,0.70,-0.98
acetoxy,0.47,-1.14
2-hydroxyethyl,0.73,-0.94
trifluoromethoxy,0.44,-1.13
formyl,0.57,-1.10
4-fluorophenyl,0.56,-1.07
H,0.65,-0.98
2-furyl,0.62,-1.02
propynyl,0.61,-1.08
propargyl,0.60,-1.04
silyl,0.65,-1.01
tert-butyl,0.69,-0.94
isopropyl,0.65,-0.98
vinyl,0.62,-1.00